[R]C1=CCCC1 (loss of hydrogen): computed barriers for 8 substituents R (electronic energies, gas phase; products apart; closed-shell steps only; lowest routes found; from a machine-learned potential, ±0.4 kcal/mol)

R = tert-butyl: CC(C)(C)C1=CCCC1 → CC(C)(C)C1=CCC=C1.[H][H]

| R | barrier relative to R = H (kcal/mol) | reaction energy (kcal/mol) |
|---|---|---|
| mercapto | 1.5 | 32.2 |
| H | 0.0 | 30.7 |
| hydroxy | 2.2 | 31.9 |
| silyl | 0.6 | 31.2 |
| tert-butyl | 0.7 | 30.7 |
| fluoro | 2.2 | 32.1 |
| bromo | 1.6 | 32.1 |
| dihydroxyboryl | 0.2 | 31.0 |
(R = H: 63.9 kcal/mol)